Easiest reactions found, calculated (gas phase, no zero-point energy; reactants and products apart; closed-shell steps only)

product, reaction energy, barrier (kcal/mol)

COCCOCOC.P
COCCOCO.CP	-13.3 ± 0.6	81.1 ± 2.1
CCOC.COCOP	-15.1 ± 0.6	88.1 ± 2.1
CCOCOC.COP	-16.9 ± 0.6	91.7 ± 2.1
COC.COCCOP	-7.2 ± 0.6	95.4 ± 0.6
COCOCC(N)=O.P
COCOCC(N)(O)P	7.4 ± 0.6	49.8 ± 0.7  (addition)
COCOCC=O.NP	14.8 ± 0.6	68.5 ± 0.6
COCOCC(N)OP	0.8 ± 0.6	69.8 ± 0.7  (addition)